Calculated reactions (gas phase, electronic energies; relative to separate molecules; closed-shell steps only)

{
  "reactant": "N#CC1(O)CON1",
  "reactions_ev": [
    {
      "product": "N#CC(=O)CON",
      "barrier": 1.7,
      "error": 0.02
    },
    {
      "product": "N#CC1=NOC1.O",
      "barrier": 2.68,
      "error": 0.02,
      "type": "loss of water"
    },
    {
      "product": "N#CC1=CON1.O",
      "barrier": 3.12,
      "error": 0.02,
      "type": "loss of water"
    }
  ]
}

---

{
  "reactant": "C[C@@H]([C@@H](C)S)[C@@H](C)CS",
  "reactions_ev": [
    {
      "product": "C=C[C@H](C)[C@@H](C)CS.S",
      "barrier": 3.03,
      "error": 0.03,
      "type": "loss of hydrogen sulfide"
    },
    {
      "product": "CC=S.CCC(C)CS",
      "barrier": 3.26,
      "error": 0.03
    },
    {
      "product": "CC[C@](C)(S)[C@@H](C)CS",
      "barrier": 3.5,
      "error": 0.03
    },
    {
      "product": "C.C[C@H](/C=C\\S)[C@@H](C)S",
      "barrier": 3.74,
      "error": 0.03,
      "type": "loss of methane"
    },
    {
      "product": "C.C[C@@H](C=S)[C@@H](C)CS",
      "barrier": 3.79,
      "error": 0.09,
      "type": "loss of methane"
    },
    {
      "product": "C[C@H]1[C@H](C)C1(C)CS.S",
      "barrier": 3.84,
      "error": 0.09,
      "type": "loss of hydrogen sulfide"
    }
  ]
}

---

{
  "reactant": "NC#C[C@@](F)(CF)N1O[C@@H]1O",
  "reactions_ev": [
    {
      "product": "NC#CC(F)(CF)/[N+]([O-])=C/O",
      "barrier": 1.71,
      "error": 0.03,
      "type": "ring opening"
    },
    {
      "product": "N=C=C1N(C(O)O)C1(F)CF",
      "barrier": 1.81,
      "error": 0.03
    },
    {
      "product": "NC#CC(F)(CF)NC(=O)O",
      "barrier": 2.01,
      "error": 0.09
    },
    {
      "product": "F.N=C=C=C(CF)N1OC1O",
      "barrier": 2.48,
      "error": 0.03,
      "type": "loss of hydrogen fluoride"
    }
  ]
}

---

{
  "reactant": "N/C(O)=C/P.N=C=C(S)C=O",
  "reactions_ev": [
    {
      "product": "NC(=O)C(P)/C(N)=C(\\S)C=O",
      "barrier": 0.32,
      "error": 0.03,
      "type": "addition"
    },
    {
      "product": "N=C[C@@](S)(C=O)[C@@H](P)C(=N)O",
      "barrier": 1.79,
      "error": 0.03,
      "type": "addition"
    }
  ]
}

---

{
  "reactant": "C=C(F)NN.CN(C)C12N=S1O2",
  "reactions_ev": [
    {
      "product": "CN(C)/C([O-])=N/SC/C(F)=[NH+]\\N",
      "barrier": 0.59,
      "error": 0.09
    },
    {
      "product": "C=C(F)N(N)C12N=S1O2.CNC",
      "barrier": 1.99,
      "error": 0.04
    }
  ]
}

---

{
  "reactant": "C#C/N=C(/C)C(C)C",
  "reactions_ev": [
    {
      "product": "C=C=NC(C)=C(C)C",
      "barrier": 2.23,
      "error": 0.03,
      "type": "[1,5] hydrogen shift"
    },
    {
      "product": "C=C=N[C@@]1(C)C[C@H]1C",
      "barrier": 2.92,
      "error": 0.09
    },
    {
      "product": "C#CNC(=C)C(C)C",
      "barrier": 2.95,
      "error": 0.02,
      "type": "[1,3] hydrogen shift"
    },
    {
      "product": "C=C1CC(C)C(C)=N1",
      "barrier": 3.32,
      "error": 0.03
    },
    {
      "product": "CC=C=N/C(C)=C/C",
      "barrier": 3.39,
      "error": 0.03,
      "type": "[1,5] shift of a group"
    }
  ]
}

---

{
  "reactant": "CN/C(C(=O)S)=C(/C)S",
  "reactions_ev": [
    {
      "product": "CN/C(C(O)=S)=C(/C)S",
      "barrier": 1.24,
      "error": 0.03,
      "type": "[1,3] hydrogen shift"
    },
    {
      "product": "C/[NH+]=C(\\C(=O)[S-])C(C)S",
      "barrier": 1.24,
      "error": 0.03,
      "type": "[1,4] hydrogen shift"
    },
    {
      "product": "C=C(S)/C(NC)=C(\\O)S",
      "barrier": 1.59,
      "error": 0.03,
      "type": "[1,5] hydrogen shift"
    }
  ]
}

---

{
  "reactant": "CCN=C=[NH+]COC",
  "reactions_ev": [
    {
      "product": "C=C.COC[NH2+]C#N",
      "barrier": 2.38,
      "error": 0.02,
      "type": "loss of ethylene"
    },
    {
      "product": "COC/[NH+]=C/N1CC1",
      "barrier": 2.79,
      "error": 0.02
    },
    {
      "product": "C=O.CCN=C=[NH+]C",
      "barrier": 3.17,
      "error": 0.03,
      "type": "loss of formaldehyde"
    },
    {
      "product": "C=O.CCN(C)C#[NH+]",
      "barrier": 3.34,
      "error": 0.03,
      "type": "loss of formaldehyde"
    },
    {
      "product": "C=[O+]C[NH2+]/[C-]=N/CC",
      "barrier": 3.62,
      "error": 0.09,
      "type": "[1,4] hydrogen shift"
    }
  ]
}